Computed reactant, transition state and product (gas phase, no zero-point energy; from a machine-learned potential, ±3 kJ/mol)

C=COCC(=C=S)CC → CCC1=C([S-])CC=[O+]C1 (ring closure (ring of 6))

Start (Å)
C -2.348 1.026 1.177
C -1.459 0.347 1.902
O -0.594 -0.616 1.491
C -0.634 -0.971 0.115
C 0.060 0.048 -0.753
C -0.589 0.590 -1.754
S -1.386 1.244 -2.926
C 1.500 0.398 -0.457
C 2.443 -0.778 -0.686
H -2.477 0.909 0.115
H -2.968 1.746 1.686
H -1.347 0.510 2.964
H -0.106 -1.922 0.064
H -1.664 -1.125 -0.208
H 1.559 0.724 0.583
H 1.797 1.242 -1.077
H 3.473 -0.485 -0.485
H 2.380 -1.126 -1.717
H 2.206 -1.616 -0.030

Saddle point (Å), 77 kJ/mol above the start
C -2.302 0.880 0.388
C -1.831 0.588 1.643
O -0.943 -0.355 1.884
C -0.364 -0.894 0.671
C 0.157 0.210 -0.199
C -0.588 1.295 -0.452
S -0.645 2.732 -1.197
C 1.587 0.177 -0.702
C 2.145 -1.217 -0.963
H -2.428 0.101 -0.349
H -2.954 1.734 0.291
H -2.033 1.206 2.507
H 0.425 -1.555 1.010
H -1.134 -1.497 0.179
H 2.232 0.696 0.014
H 1.620 0.764 -1.620
H 3.126 -1.143 -1.430
H 1.498 -1.789 -1.629
H 2.273 -1.787 -0.042

Product (Å), +58 kJ/mol from the start
C -2.100 0.735 0.334
C -1.783 0.671 1.732
O -0.848 -0.074 2.180
C -0.123 -0.818 1.089
C 0.248 0.129 0.015
C -0.716 0.977 -0.426
S -0.747 2.206 -1.562
C 1.649 0.126 -0.519
C 1.871 -0.954 -1.577
H -2.424 -0.238 -0.044
H -2.829 1.501 0.100
H -2.213 1.329 2.479
H 0.729 -1.261 1.593
H -0.834 -1.600 0.806
H 2.358 -0.010 0.302
H 1.833 1.107 -0.958
H 2.893 -0.932 -1.957
H 1.191 -0.800 -2.413
H 1.687 -1.949 -1.170

Changing bonds at start, saddle and product (Å; atoms numbered as listed): C1–C6 3.45, 1.95, 1.60


CON1[C@H](C)C[C@@H]1C → CCC/C(C)=N/OC

Start (Å)
C -1.823 -1.416 1.233
O -1.600 -0.244 0.470
N -0.215 -0.152 0.159
C 0.025 0.096 -1.280
C 0.362 -1.121 -2.099
C 1.117 1.093 -0.851
C 0.355 1.174 0.484
C 1.091 1.266 1.794
H -2.891 -1.439 1.437
H -1.533 -2.307 0.676
H -1.269 -1.385 2.173
H -0.828 0.640 -1.697
H 0.606 -0.844 -3.125
H -0.482 -1.810 -2.124
H 1.216 -1.639 -1.664
H 2.085 0.605 -0.737
H 1.220 2.006 -1.427
H -0.434 1.930 0.413
H 1.557 2.245 1.907
H 1.865 0.501 1.845
H 0.406 1.120 2.630

Saddle point (Å), 269 kJ/mol above the start
C -1.781 -1.269 2.720
O -1.125 -0.187 2.078
N -0.166 -0.711 1.224
C 0.262 -0.303 -1.744
C 0.554 0.182 -3.122
C 1.265 -0.261 -0.630
C 0.305 0.283 0.416
C 0.618 1.656 0.980
H -2.503 -0.822 3.398
H -2.291 -1.893 1.987
H -1.065 -1.872 3.277
H -0.488 -1.080 -1.628
H 1.097 1.128 -3.103
H -0.355 0.313 -3.705
H 1.186 -0.539 -3.655
H 1.700 -1.220 -0.341
H 2.067 0.447 -0.836
H -0.559 0.494 -0.451
H 0.786 2.363 0.168
H 1.522 1.597 1.586
H -0.198 2.013 1.599

Product (Å), -67 kJ/mol from the start
C -0.739 -1.458 3.354
O -0.529 -0.317 2.543
N 0.044 -0.742 1.335
C -0.117 0.232 -1.934
C 0.523 -0.054 -3.284
C 0.845 -0.060 -0.782
C 0.257 0.253 0.557
C -0.072 1.667 0.924
H -1.186 -1.086 4.272
H -1.417 -2.159 2.868
H 0.203 -1.957 3.575
H -1.013 -0.379 -1.808
H 1.413 0.558 -3.428
H -0.164 0.153 -4.104
H 0.825 -1.098 -3.354
H 1.134 -1.111 -0.800
H 1.751 0.539 -0.917
H -0.441 1.274 -1.891
H 0.254 2.355 0.149
H 0.409 1.929 1.866
H -1.145 1.780 1.076

Bond lengths, start to saddle to product (Å; atoms in order): N3–C4 1.48, 3.03, 3.41; C7–H18 1.09, 1.24, 2.74; C4–H18 2.54, 1.73, 1.09


C=C=O.[N-]=[N+]=[N-] → C#C[O-].[N-]=[N+]=N (hydrogen transfer between molecules)

Start (Å)
C 0.100 0.915 -0.724
C -0.864 0.089 -1.070
O -1.751 -0.512 -1.532
H 0.726 0.748 0.144
H 0.232 1.778 -1.358
N 1.466 -0.361 1.985
N 0.566 -0.967 1.513
N -0.338 -1.529 0.997

Saddle point (Å), 81 kJ/mol above the start
C -0.502 1.252 -0.832
C -0.919 0.236 -1.442
O -1.153 -0.859 -1.939
H 0.119 -1.037 -0.090
H -0.739 2.259 -0.578
N 1.221 0.053 2.381
N 0.898 -0.625 1.529
N 0.614 -1.481 0.695

Product (Å), +62 kJ/mol from the start
C -0.613 1.990 -1.145
C -0.687 0.763 -1.209
O -0.702 -0.479 -1.325
H -0.037 -1.281 -0.224
H -0.774 3.013 -0.926
N 1.158 -0.923 2.514
N 0.778 -1.355 1.525
N 0.416 -1.932 0.518

Bond lengths, start to saddle to product (Å; atoms in order): C1–H4 1.08, 2.48, 3.45; H4–N8 2.65, 1.03, 1.09